Loss of hydrogen fluoride, calculated (gas phase, electronic energies; products apart; closed-shell steps only; ±0.6 kcal/mol)

barrier, reaction energy in kcal/mol
NC[C@H]1CC(=O)[C@]1(O)F>>F.NCC1CC(=O)C1=O  46.5  10.0
CSNC(C)(F)CBr>>CS/N=C(/C)CBr.F  48.5  11.7
CSNC(C)(F)CBr>>CS/N=C(\C)CBr.F  42.0  9.9
C/N=C/C(F)C(C)C>>C=N/C=C\C(C)C.F  85.9  13.3
CC[C@]1(OC)[C@H](C)[C@H]1F>>CCC1(OC)C=C1C.F  76.5  26.9
CC1CC/C1=N\C(=O)F>>CC1CC=C1N=C=O.F  48.5  14.3
O=C1C=CCC(CF)C1>>C=C1CC=CC(=O)C1.F  64.8  11.4
CC#C[C@]1([C@](N)(O)F)CS1>>CC#CC1(C(=N)O)CS1.F  37.1  11.9
C/C(F)=C(\F)OCO>>C=C=C(F)OCO.F  73.0  29.5
C=CCOC(N)(F)C=C>>C=CCOC(=N)C=C.F  35.4  6.6
CN[C@](C)(C[SiH2]O)[C@](C)(N)F>>C=C(N)C(C)(C[SiH2]O)NC.F  42.2  17.4
O=C(F)C1(CS)COC1>>F.O=C1SCC12COC2  46.2  13.5
CCC(CO)CF>>C=C(CC)CO.F  63.6  11.5
CC#C[C@]1([C@](N)(O)F)CS1>>CC#CC1(C(N)=O)CS1.F  26.4  -2.4
CC(C)C(=C=C=O)C(N)(N)F>>CC(C)C(=C=C=O)C(=N)N.F  31.1  5.2
C[C@H](CS)[C@@](C)(F)Cl>>C/C(Cl)=C(/C)CS.F  65.5  15.0
O=C1C=CCC(F)C1>>F.O=C1C=CCC=C1  56.8  9.1
F/C(=C\S)C1NN1>>F.SC=C=C1NN1  92.5  36.9